Calculated barriers (gas phase, no zero-point energy; machine-learned potential, ±0.5 kcal/mol)

reactant: C1C[C:2]23C1C[S+:3]2[BH2-:1]3
product: C1C[C@H:2]2[C@@H]1C[S:3][BH:1]2
bonds: broken B1-H4, C2-S3; formed C2-H4
barrier: 17 kcal/mol

reactant: [BH2-]1[C:1]23C(C[CH2:2]2)C[S+:3]13
product: [BH2-]1[C:1]2=[CH:2]CC2C[SH+:3]1
bonds: broken C1-S3, C2-H4; formed S3-H4
barrier: 39 kcal/mol

reactant: [BH2-]1[C:1]23CC[CH:2]2[CH2:3][S+:4]13
product: [BH2-]([C:1]1=[CH:2]CC1)[S+:4]=[CH2:3]
bonds: broken C1-S4, C2-C3
barrier: 46 kcal/mol